Computed activation energies (gas phase, electronic energies; relative to separate molecules)

reactant: C=NC1(OC)COC1
product: C=O.CN=C1COC1
barrier: 46.2 ± 0.6 kcal/mol

reactant: C=NC1(OC)COC1
product: COC1=NCCOC1
barrier: 46.5 ± 2.1 kcal/mol

reactant: C=NC1(OC)COC1
product: COCN=C1COC1
barrier: 62.8 ± 0.6 kcal/mol

reactant: C=NC1(OC)COC1
product: C=NC(=C)OC.C=O
barrier: 67.8 ± 0.6 kcal/mol

reactant: C=NC1(OC)COC1
product: C#N.C=C(CO)OC
barrier: 87.0 ± 2.1 kcal/mol

reactant: C[C@]1(Cl)CN[C@]1(C)N
product: CC(=N)C(C)(Cl)CN
barrier: 53.5 ± 0.6 kcal/mol

reactant: C[C@]1(Cl)CN[C@]1(C)N
product: C/C(N)=C(/C)Cl.C=N
barrier: 60.0 ± 0.6 kcal/mol

reactant: C[C@]1(Cl)CN[C@]1(C)N
product: CC1=NCC1(C)Cl.N
barrier: 62.0 ± 0.6 kcal/mol

reactant: C[C@]1(Cl)CN[C@]1(C)N
product: CC1=CNC1(C)N.Cl
barrier: 66.0 ± 0.6 kcal/mol

reactant: C[C@]1(Cl)CN[C@]1(C)N
product: C=C1NCC1(C)Cl.N
barrier: 77.8 ± 0.6 kcal/mol

reactant: C=CB(N)CC.COC=C1CC1
product: CCB(N)[C@H](C)[C@H](OC)C1=CC1
barrier: 46.2 ± 0.8 kcal/mol